Easiest reactions found, calculated (electronic energies, gas phase; products apart; closed-shell steps only; ±3 kJ/mol)

CCC(O)CCc1ccccc1
- CC[C@@H]1CC[C@@H]2C=CC=C[C@H]2O1: ΔE = 101 kJ/mol; activation energy 353 kJ/mol
- CC.O=CCCc1ccccc1: ΔE = 58 kJ/mol; activation energy 376 kJ/mol

---

C=CCCC(O)C(N)=O
- C=CCC[C@@H]1O[C@]1(N)O: ΔE = 135 kJ/mol; activation energy 197 kJ/mol
- C[C@@H]1CC[C@H](C(N)=O)O1: ΔE = -56 kJ/mol; activation energy 224 kJ/mol
- C=CCCC=O.N.[C-]#[O+]: ΔE = 126 kJ/mol; activation energy 248 kJ/mol
- N=C1OCCCCC1O: ΔE = 17 kJ/mol; activation energy 253 kJ/mol
- NC(=O)C1CCCCO1: ΔE = -57 kJ/mol; activation energy 290 kJ/mol
- N[C@@H]1OCC=CC[C@H]1O: ΔE = 73 kJ/mol; activation energy 323 kJ/mol
- C=CCCCO.N=C=O: ΔE = 81 kJ/mol; activation energy 371 kJ/mol
- C=CCC.NC(=O)C=O: ΔE = 75 kJ/mol; activation energy 381 kJ/mol

---

NCCC(O)O
- NCCC=O.O: ΔE = 55 kJ/mol; activation energy 179 kJ/mol
- C=C.N.O=CO: ΔE = 91 kJ/mol; activation energy 274 kJ/mol
- NC/C=C\O.O: ΔE = 75 kJ/mol; activation energy 286 kJ/mol
- C=CC(O)O.N: ΔE = 85 kJ/mol; activation energy 298 kJ/mol
- NC/C=C/O.O: ΔE = 95 kJ/mol; activation energy 312 kJ/mol
- N.OC1CCO1: ΔE = 121 kJ/mol; activation energy 358 kJ/mol
- CCN.O=CO: ΔE = 22 kJ/mol; activation energy 365 kJ/mol
- N=CCC(O)O.[H][H]: ΔE = 132 kJ/mol; activation energy 451 kJ/mol
- C=N.CC(O)O: ΔE = 104 kJ/mol; activation energy 454 kJ/mol

---

Nc1ccc(CC(O)F)cc1
- F.Nc1ccc(CC=O)cc1: ΔE = 55 kJ/mol; activation energy 192 kJ/mol
- Nc1ccc(/C=C/F)cc1.O: ΔE = 95 kJ/mol; activation energy 330 kJ/mol
- NC1=CC=C2C[C@@H](F)O[C@@H]2C1: ΔE = 100 kJ/mol; activation energy 335 kJ/mol
- N=C1C=CC(CC(O)F)=CC1: ΔE = 115 kJ/mol; activation energy 338 kJ/mol
- Cc1ccc(N)cc1.O=CF: ΔE = 44 kJ/mol; activation energy 371 kJ/mol

---

OCC(O)Cc1cccs1
- C=C1CC=CS1.O=CCO: ΔE = 153 kJ/mol; activation energy 225 kJ/mol
- O[C@@H]1CO[C@]2(CC=CS2)C1: ΔE = 47 kJ/mol; activation energy 282 kJ/mol
- O.OC/C=C/c1cccs1: ΔE = 56 kJ/mol; activation energy 304 kJ/mol
- OC[C@@H]1C[C@@]2(CC=CS2)O1: ΔE = 113 kJ/mol; activation energy 316 kJ/mol
- O.O/C=C\Cc1cccs1: ΔE = 54 kJ/mol; activation energy 319 kJ/mol
- C=C1C=CCS1.O=CCO: ΔE = 136 kJ/mol; activation energy 324 kJ/mol
- O.O/C=C/Cc1cccs1: ΔE = 55 kJ/mol; activation energy 332 kJ/mol
- C=C(O)Cc1cccs1.O: ΔE = 41 kJ/mol; activation energy 334 kJ/mol
- Cc1cccs1.O=CCO: ΔE = 67 kJ/mol; activation energy 372 kJ/mol
- CO.O=CCc1cccs1: ΔE = 86 kJ/mol; activation energy 402 kJ/mol
- C=O.OCCc1cccs1: ΔE = 97 kJ/mol; activation energy 448 kJ/mol

---

NC(=O)CC(N)O
- N.NC(=O)CC=O: ΔE = 59 kJ/mol; activation energy 164 kJ/mol
- C=C(N)O.NC=O: ΔE = 113 kJ/mol; activation energy 166 kJ/mol
- N=C(O)CC(N)O: ΔE = 58 kJ/mol; activation energy 196 kJ/mol
- N[C@@H]1C[C@@](N)(O)O1: ΔE = 110 kJ/mol; activation energy 216 kJ/mol
- N=CCC(N)=O.O: ΔE = 65 kJ/mol; activation energy 221 kJ/mol
- N/C=C/C(N)=O.O: ΔE = 57 kJ/mol; activation energy 231 kJ/mol
- N.NC1CC(=O)O1: ΔE = 98 kJ/mol; activation energy 250 kJ/mol
- N/C(O)=C\C(N)O: ΔE = 104 kJ/mol; activation energy 282 kJ/mol